Isomers, calculated energies in kJ/mol (electronic energies, gas phase; best shapes found; ±3 kJ/mol)

isomer,energy
C=C/N=C(\C)OC(=O)Cl,0
CC1=NC(OC(=O)Cl)C1,8
CC1(OC(=O)Cl)CC=N1,20

isomer,energy
NCC(=O)C(=O)CNS,0
N=C/C(O)=C(\O)CNS,41
O=C(CNS)C1(O)CN1,61
O/C(=C\NS)C1(O)CN1,90
O[C@]1(CNS)N2C[C@@]21O,190